Isomers, calculated energies in kJ/mol (electronic energies, gas phase; best shapes found; from a machine-learned potential)

| isomer | energy |
|---|---|
| CCCC(=O)C(C)C#CC=O | 0 |
| C[C@@H](C#CC=O)[C@H]1CCCO1 | 19 ± 2 |
| OC=C=C1C[C@@H]1[C@H]1CCCO1 | 132 ± 2 |

| isomer | energy |
|---|---|
| COC(=O)CC1(O)OB(O)CC1=O | 0 |
| COC(=O)C(B(O)O)C(=O)C(C)=O | 1 ± 4 |
| COC(=O)CC(=O)C(=O)CB(O)O | 3 ± 4 |
| COC(=O)CC(=O)/C(O)=C/B(O)O | 7 ± 4 |
| COC(=O)CC(=O)C(C=O)B(O)O | 24 ± 4 |

| isomer | energy |
|---|---|
| FC1(F)CCCO1 | 0 |
| CC1COC1(F)F | 68 ± 2 |
| C=CC(F)(F)OC | 88 ± 2 |
| CO/C(F)=C\CF | 147 ± 2 |
| CO[C@@]1(F)C[C@@H]1F | 201 ± 2 |

| isomer | energy |
|---|---|
| COCCC(=O)C(=O)Cc1cccs1 | 0 |
| COC[C@@H]1C(=O)C(=O)C[C@@H]2C=C[C@@H]1S2 | 299 ± 4 |
| COCCC(=O)C(=O)Cc1cc[c-][sH+]1 | 341 ± 4 |

| isomer | energy |
|---|---|
| CC(=O)C(=O)CS(C)(=O)=O | 0 |
| C=C(O)C(=O)CS(C)(=O)=O | 21 ± 3 |
| CC(=O)/C(O)=C\S(C)(=O)=O | 41 ± 3 |
| CC1(O)OS(C)(=O)=CC1=O | 104 ± 3 |
| CC(=O)C(=O)C=S(C)(=O)O | 123 ± 3 |
| C=S1(=O)CC(=O)C(C)(O)O1 | 175 ± 3 |
| C=S(C)(=O)OC(=O)C(C)=O | 180 ± 3 |
| C=S(=O)(O)CC(=O)C(C)=O | 192 ± 3 |

| isomer | energy |
|---|---|
| CCC#C/C(=N\CC)OC | 0 |
| C/C=N/C(=C=CCC)OC | 33 ± 3 |
| CCC1=C=C(OC)NC1C | 47 ± 3 |
| C/C=N\C(=C=CCC)OC | 56 ± 3 |